Computed reactions, easiest found (gas phase, no zero-point energy; relative to separate molecules; products apart, ions in contact; closed-shell steps only)

Reactant: N#C[C@@]12CO[C@@H]1O2
Product: C=C(C#N)OC=O
Barrier: 129 ± 2 kJ/mol
Reaction energy: -182 ± 2 kJ/mol

Reactant: N#C[C@@]12CO[C@@H]1O2
Product: N#C[C-]1COC=[O+]1
Barrier: 155 ± 9 kJ/mol
Reaction energy: +46 ± 2 kJ/mol

Reactant: N#C[C@@]12CO[C@@H]1O2
Product: N#CC1(C=O)CO1
Barrier: 194 ± 2 kJ/mol
Reaction energy: -83 ± 2 kJ/mol

Reactant: N#C[C@@]12CO[C@@H]1O2
Product: N#CC1COC1=O
Barrier: 207 ± 9 kJ/mol
Reaction energy: -207 ± 2 kJ/mol

Reactant: N#C[C@@]12CO[C@@H]1O2
Product: N#CC1CO[C]O1
Barrier: 242 ± 2 kJ/mol
Reaction energy: -49 ± 2 kJ/mol

Reactant: C=CC(N)CNC
Product: C/C=C/N.C=NC
Barrier: 205 ± 2 kJ/mol
Reaction energy: +66 ± 2 kJ/mol

Reactant: C=CC(N)CNC
Product: C=CC=N.CNC
Barrier: 418 ± 2 kJ/mol
Reaction energy: +76 ± 2 kJ/mol

Reactant: CCC1(N)CCSC1
Product: CCC1=CCSC1.N
Barrier: 308 ± 2 kJ/mol
Reaction energy: +60 ± 2 kJ/mol

Reactant: CCC1(N)CCSC1
Product: C/C=C1\CCSC1.N
Barrier: 325 ± 2 kJ/mol
Reaction energy: +71 ± 2 kJ/mol

Reactant: CCC1(N)CCSC1
Product: [CH2-][SH+]CCC(=N)CC
Barrier: 338 ± 2 kJ/mol
Reaction energy: +285 ± 2 kJ/mol

Reactant: CCC1(N)CCSC1
Product: CC/C(N)=C\CSC
Barrier: 389 ± 9 kJ/mol
Reaction energy: +66 ± 2 kJ/mol

Reactant: CCC1(N)CCSC1
Product: CCC(=N)CCSC
Barrier: 401 ± 2 kJ/mol
Reaction energy: +54 ± 2 kJ/mol

Reactant: CCC1(N)CCSC1
Product: CCSCC(=N)CC
Barrier: 412 ± 2 kJ/mol
Reaction energy: +49 ± 2 kJ/mol

Reactant: CCC1(N)CCSC1
Product: CC.N=C1CCSC1
Barrier: 429 ± 2 kJ/mol
Reaction energy: +77 ± 2 kJ/mol

Reactant: C=CC(SC)N(C)C
Product: C/C=C/N(C)C.C=S
Barrier: 174 ± 2 kJ/mol
Reaction energy: +86 ± 2 kJ/mol

Reactant: C=CC(SC)N(C)C
Product: C/C=C/SC.C=NC
Barrier: 231 ± 3 kJ/mol
Reaction energy: +48 ± 2 kJ/mol

Reactant: C=CC(SC)N(C)C
Product: C/C=C\SC.C=NC
Barrier: 255 ± 3 kJ/mol
Reaction energy: +51 ± 2 kJ/mol

Reactant: C=CC(SC)N(C)C
Product: C=[C-]C(SC)[NH+](C)C
Barrier: 270 ± 2 kJ/mol
Reaction energy: +257 ± 2 kJ/mol

Reactant: CCC(C)C#CNP
Product: CCC(C)/C=[C-]/[NH+]=P
Barrier: 191 ± 2 kJ/mol
Reaction energy: +76 ± 2 kJ/mol

Reactant: CCC(C)C#CNP
Product: CCC(C)C=C=NP
Barrier: 307 ± 2 kJ/mol
Reaction energy: -49 ± 2 kJ/mol

Reactant: CCC(C)C#CNP
Product: CCC(C)/C=C/N=P
Barrier: 307 ± 2 kJ/mol
Reaction energy: -66 ± 2 kJ/mol

Reactant: CCC(C)C#CNP
Product: CCC(C)=C=C=NP.[H][H]
Barrier: 359 ± 2 kJ/mol
Reaction energy: +131 ± 2 kJ/mol

Reactant: C=C1CCP(NOC)N1
Product: CO/N=P/CCC(C)=N
Barrier: 203 ± 3 kJ/mol
Reaction energy: +88 ± 3 kJ/mol

Reactant: C=C1CCP(NOC)N1
Product: C=C1CCP(OC)NN1
Barrier: 204 ± 3 kJ/mol
Reaction energy: -69 ± 3 kJ/mol

Reactant: C=C1CCP(NOC)N1
Product: C=C1CCP(=N)(OC)N1
Barrier: 205 ± 9 kJ/mol
Reaction energy: -227 ± 3 kJ/mol

Reactant: C=C1CCP(NOC)N1
Product: CONP1CCC(C)=N1
Barrier: 294 ± 3 kJ/mol
Reaction energy: +8 ± 3 kJ/mol

Reactant: C=C1CCP(NOC)N1
Product: C=C(CC)N/P=N/OC
Barrier: 355 ± 3 kJ/mol
Reaction energy: +75 ± 3 kJ/mol

Reactant: O=C1CC2COC(Cl)=C2S1
Product: O=C1C[C@@H]2C[C@]2(C(=O)Cl)S1
Barrier: 213 ± 9 kJ/mol
Reaction energy: -32 ± 3 kJ/mol

Reactant: O=C1CC2COC(Cl)=C2S1
Product: O=C=CC1COC(Cl)=C1S
Barrier: 282 ± 3 kJ/mol
Reaction energy: +109 ± 3 kJ/mol

Reactant: O=C1CC2COC(Cl)=C2S1
Product: C=C1OC2(Cl)OCC=C2S1
Barrier: 293 ± 3 kJ/mol
Reaction energy: +89 ± 3 kJ/mol

Reactant: O=C1CC2COC(Cl)=C2S1
Product: O=C=C[C@@H]1CO[C@@H](Cl)C1=S
Barrier: 337 ± 9 kJ/mol
Reaction energy: +103 ± 3 kJ/mol

Reactant: C=C(N)SC=O.N=C(CN)CBr
Product: N=C(CC(N)(CN)CBr)SC=O
Barrier: 78 ± 4 kJ/mol
Reaction energy: -87 ± 4 kJ/mol

Reactant: C=C(N)SC=O.N=C(CN)CBr
Product: C=C(N)SC(O)N/C(=C\N)CBr
Barrier: 176 ± 4 kJ/mol
Reaction energy: -39 ± 4 kJ/mol

Reactant: C=C(N)SC=O.N=C(CN)CBr
Product: CC(N)(N/C(=C/Br)CN)SC=O
Barrier: 181 ± 4 kJ/mol
Reaction energy: -60 ± 4 kJ/mol

Reactant: C=C(N)SC=O.N=C(CN)CBr
Product: C=C(CN)[NH2+]CC(=N)SC=O.[Br-]
Barrier: 199 ± 4 kJ/mol
Reaction energy: -13 ± 4 kJ/mol

Reactant: C=C(N)SC=O.N=C(CN)CBr
Product: N=C(CBr)CNCC(N)SC=O
Barrier: 219 ± 4 kJ/mol
Reaction energy: -61 ± 4 kJ/mol

Reactant: CC(C)(Cl)CP.CC1=CC1CS
Product: CC(C)(Cl)CP[C@@]1(C)C[C@@H]1CS
Barrier: 153 ± 4 kJ/mol
Reaction energy: -209 ± 4 kJ/mol

Reactant: C[C@@H](CP)[C@@](C)(Br)PCO
Product: CC(C(C)CP)=[PH](Br)CO
Barrier: 161 ± 3 kJ/mol
Reaction energy: +34 ± 3 kJ/mol

Reactant: C[C@@H](CP)[C@@](C)(Br)PCO
Product: Br.C/C(=P\CO)C(C)CP
Barrier: 175 ± 3 kJ/mol
Reaction energy: +81 ± 3 kJ/mol

Reactant: C[C@@H](CP)[C@@](C)(Br)PCO
Product: Br.C/C(CP)=C(\C)PCO
Barrier: 196 ± 3 kJ/mol
Reaction energy: +65 ± 3 kJ/mol

Reactant: C[C@@H](CP)[C@@](C)(Br)PCO
Product: C=P[C@](C)(Br)[C@@H](C)CP.O
Barrier: 225 ± 3 kJ/mol
Reaction energy: +37 ± 3 kJ/mol

Reactant: C[C@@H](CP)[C@@](C)(Br)PCO
Product: C[C@H](Br)[C@](C)(CP)PCO
Barrier: 243 ± 3 kJ/mol
Reaction energy: +10 ± 3 kJ/mol

Reactant: C[C@@H](CP)[C@@](C)(Br)PCO
Product: C=[PH](O)C(C)(Br)C(C)CP
Barrier: 288 ± 3 kJ/mol
Reaction energy: 0 ± 3 kJ/mol

Reactant: CBC1(C(C)(C)N)OP1
Product: CBC(P=O)C(C)(C)N
Barrier: 137 ± 3 kJ/mol
Reaction energy: -73 ± 3 kJ/mol

Reactant: CBC1(C(C)(C)N)OP1
Product: CBPC(=O)C(C)(C)N
Barrier: 198 ± 3 kJ/mol
Reaction energy: -31 ± 3 kJ/mol

Reactant: C#C/N=C(\C=C)CN(C)N
Product: CN(N)CC1=CCC=C=N1
Barrier: 149 ± 3 kJ/mol
Reaction energy: +26 ± 3 kJ/mol